[R]CC(O)(O)CC(C)=O (loss of water): computed barriers against R (gas phase, electronic energies; products apart; lowest routes found; machine-learned potential)

R = dimethylamino: CC(=O)CC(O)(O)CN(C)C → CC(=O)CC(=O)CN(C)C.O

barrier, reaction energy (kcal/mol)
- H  48.6 ± 0.3  +11.3 ± 0.3
- methoxycarbonyl  44.9 ± 0.5  +13.2 ± 0.5
- dimethylamino  44.7 ± 0.8  +12.3 ± 0.8
- tert-butyl  43.7 ± 0.5  +8.9 ± 0.5
- 2-hydroxyethyl  51.4 ± 0.4  +12.5 ± 0.4